Retro-[2+2] cycloaddition, calculated barrier (gas phase, electronic energies; closed-shell steps only; machine-learned potential)

barrier in kcal/mol
- CNC=C=C1OCC1S → C=O.CNC=C=C=CS: 55.5 ± 2.1
- SC[C@H]1CO[C@@H]1S → C=O.S/C=C/CS: 58.6 ± 2.1
- CCC1(Cl)C(=O)ON1O → CC/C(Cl)=N/O.O=C=O: 20.4 ± 0.6
- CCC1(Cl)C(=O)ON1O → CCC(Cl)=C=O.O=NO: 52.9 ± 0.6
- C[C@H]1NC[C@]1(P)CCl → C=C(P)CCl.CC=N: 59.6 ± 2.1
- NC(N)(O)C1(N)CN=N1 → C=C(N)C(N)(N)O.N#N: 34.4 ± 2.1